Calculated reactions, lowest barriers found (electronic energies, gas phase; relative to separate molecules; products apart, ions in contact; closed-shell steps only)

# CN=C=C(C)C(=N)PN
1. C/N=C/C(C)=C(/[NH-])P=[NH2+]; barrier 115 ± 3 kJ/mol, energy change 44 ± 9 kJ/mol
2. CN=C=C(C)/C(N)=P\N; barrier 182 ± 3 kJ/mol, energy change 19 ± 3 kJ/mol

* * *

# C[C@@]1(CCl)[C@@H]2O[C@@]1(S)N[C@H]2O
1. C[C@]1(CCl)C(S)=[NH+][C@@H](O)[C@H]1[O-]; barrier 56 ± 3 kJ/mol, energy change 11 ± 3 kJ/mol
2. C[C@@]1(CCl)[C@@H]2O[C@@]1([S-])[NH2+][C@H]2O; barrier 162 ± 3 kJ/mol, energy change 43 ± 3 kJ/mol
3. C/C(=C\C(O)NC(=O)S)CCl; barrier 189 ± 3 kJ/mol, energy change -131 ± 3 kJ/mol
4. C[C@@]1(CCl)[C@H]2C=N[C@]1(S)O2.O; barrier 270 ± 3 kJ/mol, energy change 99 ± 3 kJ/mol

* * *

# C=CSCCN.CP1CSC1=O
1. C=CSCCNC(=O)P(C)CS; barrier 93 ± 4 kJ/mol, energy change -80 ± 4 kJ/mol
2. CP1CSC(=O)C(SCCN)C1; barrier 242 ± 9 kJ/mol, energy change -127 ± 4 kJ/mol

* * *

# N/C([O-])=C\C(F)(F)F
1. F.N=C([O-])C=C(F)F; barrier 53 ± 2 kJ/mol, energy change 8 ± 2 kJ/mol
2. [NH-]/C(O)=C\C(F)(F)F; barrier 160 ± 2 kJ/mol, energy change 52 ± 2 kJ/mol
3. N=C([O-])CC(F)(F)F; barrier 176 ± 2 kJ/mol, energy change -15 ± 2 kJ/mol
4. N/C(O)=[C-]\C(F)(F)F; barrier 260 ± 2 kJ/mol, energy change 176 ± 2 kJ/mol

* * *

# C[C@@H]1C[Si@@H]1N
1. C=C[SiH](C)N; barrier 241 ± 8 kJ/mol, energy change -89 ± 1 kJ/mol

* * *

# C/N=C/C(=C=S)COC
1. COCC1=CN(C)C1=S; barrier 112 ± 3 kJ/mol, energy change 48 ± 3 kJ/mol
2. C=C(C=S)/C=N/C.C=O; barrier 205 ± 3 kJ/mol, energy change 33 ± 3 kJ/mol
3. C=NC1C(S)=C1COC; barrier 248 ± 3 kJ/mol, energy change 131 ± 3 kJ/mol
4. C/N=C/C(C)=C=S.C=O; barrier 347 ± 3 kJ/mol, energy change 34 ± 3 kJ/mol

* * *

# BC(=C=O)CC.N=C(F)C#CS
1. CCC(BNC(F)=C=CS)=C=O; barrier 127 ± 4 kJ/mol, energy change -204 ± 4 kJ/mol
2. BC(CC)C(=O)/N=C(\F)C#CS; barrier 171 ± 4 kJ/mol, energy change -43 ± 4 kJ/mol
3. BC1(CC)C(=O)C(S)=C1C(=N)F; barrier 186 ± 9 kJ/mol, energy change -114 ± 4 kJ/mol

* * *

# C[SiH2]SBO.OC(F)[SiH3]
1. C[SiH2]SB(O)OC(F)[SiH3].[H][H]; barrier 140 ± 3 kJ/mol, energy change -86 ± 3 kJ/mol
2. C[SiH2]SBO[SiH2]C(O)F.[H][H]; barrier 169 ± 3 kJ/mol, energy change -75 ± 3 kJ/mol
3. C[Si@@H](O[C@@H](F)[SiH3])SBO.[H][H]; barrier 173 ± 3 kJ/mol, energy change -85 ± 3 kJ/mol
4. C[Si@@H](O[C@H](F)[SiH3])SBO.[H][H]; barrier 177 ± 3 kJ/mol, energy change -84 ± 3 kJ/mol
5. C.OBS[SiH2]OC(F)[SiH3]; barrier 197 ± 3 kJ/mol, energy change -98 ± 3 kJ/mol